Calculated relative energies of isomers, kcal/mol (electronic energies, gas phase; best shapes found; machine-learned potential, ±0.7 kcal/mol)

Oc1cc(F)c(Br)s1  0.0
OC=C=C(F)C(=S)Br  41.4
OC#C/C(F)=C(\S)Br  51.6
[O-]C=C=C(F)C(=[SH+])Br  74.6

COC(O)=C=C(N)F  0.0
COC#CC(N)(O)F  8.1
COC1=[C-]C(O)(F)[NH2+]1  45.2

CON1C[C@@H](C)[C@@H](C)[C@@H]1O  0.0
CC[C@@]1(C)CN(OC)[C@@H]1O  15.2
C/C=C(/C)C(O)N(C)OC  16.1
CC[C@@]1(C)O[C@@H]1N(C)OC  25.2

C=CC(=C)/C(=N/C)C(=S)Cl  0.0
C=CC1=C(C(=S)Cl)N(C)C1  4.3
CN1C/C(=C/CCl)C1=C=S  16.7
C=CC(=C=C(S)Cl)CN=C  18.3
CN1CC2=CCC21C(=S)Cl  45.3